Calculated barriers for different R in [R][SiH2]Cl with hydrogen bromide (gas phase, no zero-point energy; reactants and products apart; lowest routes found; machine-learned potential, ±0.5 kcal/mol)

R = ethyl: Br.CC[SiH2]Cl → CC[SiH2]Br.Cl

| R | barrier (kcal/mol) | reaction energy (kcal/mol) |
|---|---|---|
| vinyl | 35 | 0 |
| propargyl | 35 | 1 |
| dihydroxyboryl | 36 | 2 |
| H | 36 | 0 |
| ethyl | 36 | 0 |
| methoxycarbonyl | 36 | 1 |
| methylthio | 33 | 0 |
| oxiranyl | 33 | 1 |
| 4-fluorophenyl | 34 | 0 |
| cyclobutyl | 35 | 0 |
| chloro | 35 | 1 |